Easiest reactions found, calculated (gas phase, electronic energies; reactants and products apart; closed-shell steps only; from a machine-learned potential)

From BrC1=CONC1.S=C1[C@@H]2C[C@]12Cl

| product | barrier (kcal/mol) | reaction energy (kcal/mol) |
|---|---|---|
| [S-]C1([NH+]2CC(Br)=CO2)C2CC21Cl | 6.7 ± 0.8 | +4.3 ± 0.9 |
| S[C@@]1([C@H]2ONC=C2Br)[C@@H]2C[C@@]21Cl | 29.0 ± 0.8 | -18.4 ± 0.9 |
| Cl[C@]12CC1=C2S[C@@H]1ONC[C@H]1Br | 31.3 ± 0.8 | +2.2 ± 0.9 |
| Cl[C@]12CC1=C2S[C@@]1(Br)CNOC1 | 40.9 ± 1.0 | +2.6 ± 0.9 |

* * *

From C=C=C(C)/C=C1/CC1C

| product | barrier (kcal/mol) | reaction energy (kcal/mol) |
|---|---|---|
| C=C1C(C)=C[C@@]12C[C@@H]2C | 35.2 ± 0.4 | -12.4 ± 0.4 |
| C=C1C=C(C)C(=C)C1C | 38.7 ± 0.4 | -53.2 ± 0.4 |
| C=C/C(C)=C\C1=C(C)C1 | 42.9 ± 0.5 | -4.5 ± 0.4 |
| C=C=C(C)/C=C\CC=C | 71.5 ± 0.4 | -10.9 ± 0.4 |
| C=C(C)/C(C)=C\C1=CC1 | 75.3 ± 0.6 | +1.7 ± 0.4 |

* * *

From CC[C@@H](CF)[C@H](C)OC

| product | barrier (kcal/mol) | reaction energy (kcal/mol) |
|---|---|---|
| C=CC(CC)CF.CO | 69.5 ± 0.6 | +19.4 ± 0.6 |

* * *

From CCCC(C=C=S)CC

| product | barrier (kcal/mol) | reaction energy (kcal/mol) |
|---|---|---|
| CC[C@@H]1C=C(S)[C@H](C)C1 | 49.8 ± 0.6 | -20.2 ± 0.6 |
| C#CS.CC/C=C/CC | 57.4 ± 0.6 | +39.5 ± 0.6 |

* * *

From C[C@@](Cl)(Br)C1=C(F)C[C@@H]1O

| product | barrier (kcal/mol) | reaction energy (kcal/mol) |
|---|---|---|
| C=C(F)/C(=C/O)C(C)(Cl)Br | 24.9 ± 0.7 | -7.1 ± 0.7 |
| C=C(F)/C(=C\O)C(C)(Cl)Br | 41.6 ± 0.7 | -5.9 ± 0.7 |
| Br.C/C(Cl)=C1/C(F)=CC1O | 42.3 ± 0.7 | +18.1 ± 0.7 |
| Br.C=C(Cl)C1=C(F)CC1O | 43.0 ± 2.1 | +16.8 ± 0.8 |
| C/C(F)=C(\C=O)C(C)(Cl)Br | 79.7 ± 0.7 | -10.9 ± 0.7 |

* * *

From C=C(C=O)CP.CC1OC12C=C2

| product | barrier (kcal/mol) | reaction energy (kcal/mol) |
|---|---|---|
| C[C@@H]1O[C@](C=O)(CP)C[C@H]2C=C21 | 29.1 ± 0.8 | -39.7 ± 0.8 |

* * *

From C/S(#[NH+])=C(\[O-])C1=C(N)C1

| product | barrier (kcal/mol) | reaction energy (kcal/mol) |
|---|---|---|
| C=C(N)C(=C=O)NSC | 37.0 ± 0.6 | -36.6 ± 0.6 |

* * *

From CC[C@@H]1O[C@H](O)/C1=C\O

| product | barrier (kcal/mol) | reaction energy (kcal/mol) |
|---|---|---|
| CCC(O)/C(C=O)=C/O | 43.5 ± 0.4 | -22.6 ± 0.4 |